Substituent effects on [R]CN=C=O with cyanide (addition), computed (electronic energies, gas phase; relative to the pair in contact; lowest routes found; ±0.6 kcal/mol)

R = dimethylamino: CN(C)CN=C=O.[C-]#N → CN(C)C/N=C(/[O-])C#N

R,barrier / kcal/mol,reaction energy / kcal/mol
methoxy,1,-11
acetyl,1,-11
dimethylamino,2,-10
2-thienyl,2,-10
4-fluorophenyl,2,-10
H,3,-9
tert-butyl,3,-8